CC(=O)c1ccco1 with 10 partners: lowest computed barriers found (gas phase, electronic energies; relative to separate molecules; from a machine-learned potential)

| partner | products | barrier (kcal/mol) | reaction energy (kcal/mol) |
|---|---|---|---|
| ozone | CC(=O)[C@]12OC=C[C@H]1OOO2 | 6.9 ± 0.5 | -41.6 ± 0.6 |
| diazomethane | CC1(c2ccco2)CN=NO1 | 16.5 ± 0.8 | -5.5 ± 0.8 |
| vinyl alcohol | CC(O)(CC=O)c1ccco1 | 19.1 ± 0.5 | -17.9 ± 0.4 |
| 1-methoxybutadiene | CO[C@H]1C=CC[C@](C)(c2ccco2)O1 | 24.5 ± 0.6 | -20.4 ± 0.6 |
| isoprene | CC(=O)C1=C[C@H]2CC(C)=CC[C@H]2O1 | 30.4 ± 0.5 | -23.1 ± 0.5 |
| ammonia | CC(N)(O)c1ccco1 | 35.2 ± 0.6 | -5.0 ± 0.6 |
| silane | C/C(O[SiH3])=C1/CC=CO1 | 37.0 ± 0.6 | -20.1 ± 0.6 |
| pyridine | CC(=O)[C@]12OC=C[C@H]1[C@@H]1C=C[C@H]2N=C1 | 38.0 ± 1.0 | +13.4 ± 1.0 |
| phosphine | CC(=O)C1(P)C=CCO1 | 44.7 ± 0.6 | -0.3 ± 0.6 |
| nitrone | CC(=O)CN(C)Oc1ccco1 | 53.1 ± 2.2 | -9.3 ± 0.8 |